COC(=O)/C=C/O with 5 partners: lowest computed barriers found (gas phase, electronic energies; relative to separate molecules; ±0.6 kcal/mol)

dimethylborane: COC(/C=C/O)OB(C)C, barrier 8.7 kcal/mol, ΔE -30.9 kcal/mol
hydrazoic acid: COC(=O)[C@@H]1N=NN[C@H]1O, barrier 23.1 kcal/mol, ΔE -19.2 kcal/mol
1,3-butadiene: C=C[C@@H](C)[C@@H](C=O)C(=O)OC, barrier 26.7 kcal/mol, ΔE -23.4 kcal/mol
vinyl alcohol: COC(=O)[C@@H](C=O)[C@H](C)O, barrier 27.3 kcal/mol, ΔE -27.5 kcal/mol
methanethiol: COC(=O)CC(O)SC, barrier 45.2 kcal/mol, ΔE -19.4 kcal/mol